Calculated reactions, lowest barriers found (electronic energies, gas phase; reactants and products apart; closed-shell steps only; from a machine-learned potential)

CC1(S)C=C1S.[NH2+]=NC=C=C[O-]
→ C[C@]1(S)[C@H]2[C@]1(S)[C@]2(C=O)/C=N\N: activation energy -8.0 ± 2.2 kcal/mol, reaction energy -82.7 ± 2.2 kcal/mol  ([2+1] cycloaddition)
→ C[C@]1(S)C=C1S[C@H](C=O)/C=N\N: activation energy -3.4 ± 2.2 kcal/mol, reaction energy -80.9 ± 2.2 kcal/mol  (addition)
C=P.FC1=CCC1
→ FC1=CCC1CP: activation energy 19.2 ± 0.5 kcal/mol, reaction energy -25.1 ± 0.5 kcal/mol  (addition)
→ CPC1CC=C1F: activation energy 19.3 ± 0.5 kcal/mol, reaction energy -29.3 ± 0.5 kcal/mol  (addition)
→ CPC1(F)C=CC1: activation energy 20.4 ± 0.5 kcal/mol, reaction energy -27.5 ± 0.5 kcal/mol  (addition)
→ FC1(CP)C=CC1: activation energy 21.3 ± 0.5 kcal/mol, reaction energy -26.6 ± 0.5 kcal/mol  (addition)
→ C=P[C@H]1CC[C@@H]1F: activation energy 31.8 ± 0.5 kcal/mol, reaction energy -31.3 ± 0.5 kcal/mol  (addition)
C=CC(=C)C.CC#CC1=CCC1
→ C=C(C)[C@H]1CC(C)=C=C2CC[C@H]21: activation energy 26.4 ± 0.5 kcal/mol, reaction energy -8.7 ± 0.5 kcal/mol  ([4+2] cycloaddition)
→ C=C(C)C(=C)C(C)=C=C1CCC1: activation energy 58.3 ± 0.5 kcal/mol, reaction energy -23.2 ± 0.5 kcal/mol  (addition)
O=C=C1C2=CC12
→ C#CC=C=C=O: activation energy 15.1 ± 0.3 kcal/mol, reaction energy -38.4 ± 0.3 kcal/mol
→ O=C1C2=C1C=C2: activation energy 28.5 ± 0.3 kcal/mol, reaction energy 25.0 ± 0.4 kcal/mol  ([1,3] shift of a group)
→ O=C1[C@@]23[C@H]4[C@@H]2[C@]143: activation energy 37.0 ± 0.2 kcal/mol, reaction energy 7.8 ± 0.2 kcal/mol
→ O=CC1=C2C=C12: activation energy 63.2 ± 0.5 kcal/mol, reaction energy 13.8 ± 0.4 kcal/mol  ([1,3] hydrogen shift)
BO.C=C(C)C1=CCC1
→ C=C(C)[C@H]1CC[C@@H]1BO: activation energy 15.2 ± 0.6 kcal/mol, reaction energy -30.9 ± 0.6 kcal/mol  (addition)
→ CC(CBO)=C1CCC1: activation energy 25.2 ± 0.7 kcal/mol, reaction energy -31.4 ± 0.6 kcal/mol  (addition)
→ B=O.CC(C)C1=CCC1: activation energy 34.0 ± 0.7 kcal/mol, reaction energy -16.9 ± 0.6 kcal/mol
→ BOC(C)(C)C1=CCC1: activation energy 46.3 ± 0.7 kcal/mol, reaction energy -11.9 ± 0.6 kcal/mol  (addition)
→ BOC1CCC1=C(C)C: activation energy 48.6 ± 0.7 kcal/mol, reaction energy -14.6 ± 0.6 kcal/mol  (addition)
→ CC(C)=C1CCC1BO: activation energy 52.8 ± 0.6 kcal/mol, reaction energy -33.4 ± 0.6 kcal/mol  (addition)
CNSC/C(O)=C\F
→ C=C(O)CF.CN=S: activation energy 41.5 ± 0.6 kcal/mol, reaction energy 33.3 ± 2.1 kcal/mol
→ CN.O/C(C=S)=C/F: activation energy 53.8 ± 0.6 kcal/mol, reaction energy 9.0 ± 0.6 kcal/mol  (loss of methylamine)
→ CNSCC(=O)CF: activation energy 61.6 ± 0.6 kcal/mol, reaction energy -9.4 ± 0.6 kcal/mol  ([1,3] hydrogen shift)
→ C=N.O/C(=C/F)CS: activation energy 87.9 ± 0.6 kcal/mol, reaction energy 13.8 ± 0.6 kcal/mol
→ CN1SC[C@H](O)[C@@H]1F: activation energy 99.8 ± 0.6 kcal/mol, reaction energy -15.1 ± 0.6 kcal/mol
C1=CCC=C1.[SiH3]C1=CCC1
→ [SiH3][C@]12CC[C@H]1[C@H]1C=C[C@@H]2C1: activation energy 14.9 ± 0.7 kcal/mol, reaction energy -28.5 ± 0.7 kcal/mol  ([4+2] cycloaddition)
→ [SiH3][C@H]1CC[C@@H]1C1C=CC=C1: activation energy 26.7 ± 0.7 kcal/mol, reaction energy -26.1 ± 0.7 kcal/mol  (addition)
→ C1=CC([SiH2]C2=CCC2)CC1: activation energy 29.6 ± 0.8 kcal/mol, reaction energy -26.0 ± 0.7 kcal/mol  (addition)
→ [SiH3]C1=CC[C@H]1[C@@H]1C=CCC1: activation energy 33.6 ± 0.7 kcal/mol, reaction energy -21.7 ± 0.7 kcal/mol  (addition)
→ [SiH3][C@]1([C@@H]2C=CCC2)C=CC1: activation energy 34.3 ± 0.7 kcal/mol, reaction energy -17.8 ± 0.7 kcal/mol  (addition)
C[C@]12CN[C@@H](F)[C@@]1(F)C2
→ C[C@]12CN=C[C@@]1(F)C2.F: activation energy 36.8 ± 0.6 kcal/mol, reaction energy 9.5 ± 0.6 kcal/mol  (loss of hydrogen fluoride)
→ CC1=CN[C@@H](F)[C@]1(C)F: activation energy 80.8 ± 2.1 kcal/mol, reaction energy -17.1 ± 0.6 kcal/mol
→ C[C@@]1(CF)C[C@]1(F)C=N: activation energy 86.9 ± 0.6 kcal/mol, reaction energy 9.4 ± 0.6 kcal/mol
→ C[C@@]12C=C1[C@H](F)NC2.F: activation energy 87.8 ± 0.6 kcal/mol, reaction energy 53.3 ± 0.6 kcal/mol  (loss of hydrogen fluoride)
→ C[C@@]1(C/N=C\F)C[C@H]1F: activation energy 104.6 ± 0.6 kcal/mol, reaction energy 10.9 ± 0.7 kcal/mol
→ C=N[C@@H](F)[C@@]1(F)C[C@@H]1C: activation energy 110.8 ± 0.7 kcal/mol, reaction energy 14.0 ± 0.6 kcal/mol
→ C[C@@]1(C/N=C/F)C[C@H]1F: activation energy 115.0 ± 0.7 kcal/mol, reaction energy 11.8 ± 0.6 kcal/mol
COc1ccccn1
→ CC1C=CC=NC1=O: activation energy 87.3 ± 0.6 kcal/mol, reaction energy 11.8 ± 0.6 kcal/mol  ([1,3] shift of a group)
→ C1=CC2(CO2)N=CC1: activation energy 89.6 ± 0.6 kcal/mol, reaction energy 40.3 ± 0.6 kcal/mol
→ COC1=NC=C=CC1: activation energy 114.0 ± 0.6 kcal/mol, reaction energy 72.0 ± 0.6 kcal/mol
C1=C(c2cccs2)CC1.O=CO
→ O=COC1(c2cccs2)CCC1: activation energy 31.0 ± 0.8 kcal/mol, reaction energy -15.5 ± 0.8 kcal/mol  (addition)
→ O[C@H]1O[C@H]2C=CSC2=C2CC[C@H]21: activation energy 36.4 ± 0.8 kcal/mol, reaction energy 12.6 ± 0.8 kcal/mol  ([4+2] cycloaddition)
→ O=CO[C@H]1CC[C@@H]1c1cccs1: activation energy 37.1 ± 0.8 kcal/mol, reaction energy -16.3 ± 0.8 kcal/mol  (addition)
→ O=COC1C=C(C2=CCC2)SC1: activation energy 38.6 ± 0.8 kcal/mol, reaction energy 3.8 ± 0.8 kcal/mol  (addition)
→ O=COC1CC=C(C2=CCC2)S1: activation energy 44.9 ± 0.8 kcal/mol, reaction energy 4.8 ± 0.8 kcal/mol  (addition)
→ O=C(O)C1CC/C1=C1/CC=CS1: activation energy 46.8 ± 0.8 kcal/mol, reaction energy -10.7 ± 0.8 kcal/mol  (addition)
→ OC(O)C1(c2cccs2)C=CC1: activation energy 47.7 ± 0.8 kcal/mol, reaction energy 4.1 ± 0.8 kcal/mol  (addition)
→ O=C(O)C1C=CSC1=C1CCC1: activation energy 47.8 ± 0.9 kcal/mol, reaction energy -7.4 ± 0.8 kcal/mol  (addition)
F[C@]12O[C@H]1[C@@H]2Cl
→ O=C(F)/C=C\Cl: activation energy 13.3 ± 0.4 kcal/mol, reaction energy -80.1 ± 0.4 kcal/mol
→ O=C/C(F)=C\Cl: activation energy 24.4 ± 0.4 kcal/mol, reaction energy -59.2 ± 0.4 kcal/mol
CC1(C)CCCC1(C)Br
→ Br.C=C1CCCC1(C)C: activation energy 40.7 ± 0.6 kcal/mol, reaction energy 22.1 ± 0.7 kcal/mol  (loss of hydrogen bromide)